Addition, calculated reaction energy (gas phase, electronic energies; relative to separate molecules; closed-shell steps only; machine-learned potential)

(reaction energy; kcal/mol)
- Nc1ccco1.c1cc[nH]c1 → NC1=C[C@@H]([C@@H]2C=CN=C2)CO1: 6.7 ± 0.8
- CN(C)c1ccco1.CO → CO[C@@H]1C=CO[C@H]1N(C)C: -0.2 ± 0.7
- [SiH3]c1ccco1.c1cc[nH]c1 → [SiH3][C@@]1([C@H]2C=CN=C2)CC=CO1: 15.0 ± 0.8
- C#CCc1ccco1.Cl → C=C(Cl)Cc1ccco1: -32.0 ± 0.6
- C#N.Cc1ccco1 → CC1(C#N)C=CCO1: -4.5 ± 0.6
- Br.c1ccoc1 → BrC1CC=CO1: -3.5 ± 0.5
- CS.c1coc(-c2ccco2)c1 → CSC1CC=C(c2ccco2)O1: -7.4 ± 0.8
- CC(=O)CC=O.c1ccoc1 → CC(=O)CC(=O)C1C=CCO1: -10.5 ± 0.5
- C#CC=O.O=P(O)(O)O → O=P(O)(O)OC=C=CO: -8.8 ± 0.6
- CCO.CSC=O → CCOC(O)SC: -4.0 ± 0.5
- CC(=O)c1ccco1.NO → CC(O)([NH2+][O-])c1ccco1: 4.5 ± 0.7
- C=CC=C.O=CC=O → C/C=C\CC(=O)C=O: -29.1 ± 0.3
- C=CC=O.O → O=CCCO: -11.8 ± 0.2
- C#CCc1ccco1.C=CO → O=CC/C=C/Cc1ccco1: -44.7 ± 0.5
- C1=CCC=C1.O=CC(F)(F)F → O=C(C1C=CCC1)C(F)(F)F: -26.7 ± 0.8
- C=NC(=C)OO.C[C@@H]1[C@H](C)[C@H]1Cl → C/N=C(\C[C@]1(Cl)[C@H](C)[C@@H]1C)OO: -36.4 ± 0.8
- CP(C)C=O.c1ccncc1 → CP(C)C(=O)C1C=CCN=C1: 5.2 ± 0.8
- CCO.N#Cc1ccco1 → N#CC1(CCO)C=CCO1: -3.2 ± 0.7
- COO.[SiH3]c1ccco1 → COO[C@@H]1C=C[C@@H]([SiH3])O1: -1.1 ± 0.6
- C=CC(=C)OC.Clc1ccco1 → CO/C(C)=C/Cc1coc(Cl)c1: -22.1 ± 0.8
- C=P.O=CC1CO1 → CPC(=O)C1CO1: -33.6 ± 0.5
- B.FC(F)(F)c1ccco1 → B[C@@H]1C=CO[C@H]1C(F)(F)F: -15.3 ± 0.7
- NC(=O)C=O.c1cc[nH]c1 → N=C(C=O)OC1CC=CN1: 17.1 ± 0.7
- O=CC1CC1.c1cc[nH]c1 → C1=CNC(OC=C2CC2)C1: 25.5 ± 0.7
- Cl.Fc1ccc(-c2ccco2)cc1 → Fc1ccc(C2(Cl)C=CCO2)cc1: 3.7 ± 0.9